Reactions found by calculation (electronic energies, gas phase; products apart; closed-shell steps only; ±0.6 kcal/mol)

reactant: C[Si:2](Cl)([CH2:1]C#[C:4]C)[CH3:3]
product: C[CH:4]=C=[CH2:1].C[Si:2](Cl)=[CH2:3]
bonds: broken C1–Si2, C3–H5; formed C4–H5
barrier: 67.2 kcal/mol
reaction energy: 62.5 kcal/mol

reactant: C[Si:1](C)(C[C:3]#[C:4]C)[Cl:2]
product: C[Si:1]1(C)C/[C:3]1=[C:4](\C)[Cl:2]
bonds: broken Si1–Cl2; formed Si1–C3, Cl2–C4
barrier: 75.1 kcal/mol
reaction energy: 44.5 kcal/mol

reactant: CC#C[CH2:1][Si:2](C)(C)[Cl:3]
product: CC#C[CH:1]=[Si:2](C)C.[ClH:3]
bonds: broken C1–H4, Si2–Cl3; formed Cl3–H4
barrier: 76.8 kcal/mol
reaction energy: 75.5 kcal/mol

reactant: CC#CC[Si:1](C)([CH3:2])[Cl:3]
product: CC#CC[Si:1](C)=[CH2:2].[ClH:3]
bonds: broken Si1–Cl3, C2–H4; formed Cl3–H4
barrier: 81.3 kcal/mol
reaction energy: 82.2 kcal/mol